Loss of hydrogen cyanide: 10 computed examples (gas phase, no zero-point energy; closed-shell steps only; machine-learned potential, ±0.03 eV)

(barrier; eV)
C=NOC(=O)CBr → C#N.O=C(O)CBr: 1.46
C=NOC(=O)CCl → C#N.O=C(O)CCl: 1.47
C=NOC(=O)Cc1ccc(C)cc1 → C#N.Cc1ccc(CC(=O)O)cc1: 1.51
C=NOC(=O)CC(=C)C → C#N.C=C(C)CC(=O)O: 1.51
C=NOC(=O)CSC → C#N.CSCC(=O)O: 1.52
C=NOC(=O)CC=O → C#N.O=CCC(=O)O: 1.52
C=NOC(=O)CO → C#N.O=C(O)CO: 1.53
C=NOC(=O)CC(N)=O → C#N.NC(=O)CC(=O)O: 1.56
COC(=O)/C=N\OC(=O)CC#N → C#N.COC(=O)OC(=O)CC#N: 2.56
CC(=O)C(=O)C(C)(C=N)C=O → C#N.CC(=O)C(=O)C(C)C=O: 4.00